Isomers by computed energy, eV (gas phase, no zero-point energy; best shapes found; from a machine-learned potential)

CC(O)C(=O)N(C)C < C/C(O)=C(\O)N(C)C < C/C(O)=C(\[O-])[NH+](C)C
0.00, 1.10 ± 0.02, 1.72 ± 0.02

CC(=O)O/C=C\[O-] < C=C([O-])O/C=C\O < C=C(O)O/C=C\[O-] < CC(=O)O/[C-]=C\O < CC(=O)O/C=[C-]\O
0.00, 0.46 ± 0.01, 1.59 ± 0.01, 1.71 ± 0.01, 1.78 ± 0.01

O=CCNC(P)/C(Cl)=N\O < O=N[C@@]1(Cl)OCCN[C@@H]1P < O/N=C(/Cl)OCC/N=C\P < C=CN[C@H](P)[C@@](O)(Cl)N=O
0.00, 0.54 ± 0.03, 0.61 ± 0.03, 0.69 ± 0.03

C/C=C\[O-] < CC[C-]=O < C/[C-]=C\O < C/C=[C-]\O < [CH-]=COC
0.00, 1.16 ± 0.09, 1.67 ± 0.01, 1.72 ± 0.01, 2.27 ± 0.01

[O-]/C=C/CO < O=CCC[O-] < [O-]C/C=C/O < O/C=[C-]/CO
0.00, 0.53 ± 0.01, 1.21 ± 0.01, 1.66 ± 0.01

N=C(F)C(=O)C(=O)F < N=C1OC(F)(F)C1=O < O=C1C(F)=NC1(O)F < O=C(F)C1(O)N=C1F < O=C(F)[C@@]12N[C@]1(F)O2
0.00, 0.58 ± 0.02, 0.81 ± 0.02, 1.31 ± 0.02, 3.28 ± 0.02

CC/N=C(/Br)C(=O)S < CC/N=C(/Br)C(O)=S < C/C=N/C(Br)=C(/O)S < C/C=N\[C@@]1(Br)S[C@@H]1O < C=N/C(Br)=C(/O)SC
0.00, 0.09 ± 0.02, 0.31 ± 0.02, 0.57 ± 0.02, 0.76 ± 0.02

CCC(=O)OC(F)CC < CO[C@@]1(C)CC[C@H](F)O1 < C=C(OC)OC(F)CC
0.00, 0.61 ± 0.03, 1.55 ± 0.03

C/C=C(/Br)CC(C)=O < C=C(Br)/C(C)=C(/C)O < C=C(Br)/C(C)=C(\C)O < CC1=C(Br)CC1(C)O < C[C@@]12C[C@@H](Br)[C@]1(C)O2
0.00, 0.34 ± 0.02, 0.37 ± 0.02, 0.59 ± 0.02, 1.01 ± 0.02

[O-]/C=C\c1ccco1 < O=CC=C=C/C=C\[O-] < O/C=C\c1c[c-]co1 < [O-]/C=C\C=C1/C=CO1 < O/[C-]=C\c1ccco1 < [CH-]=COc1ccoc1 < C1=C[C-]2C=CC(O1)O2
0.00, 0.92 ± 0.01, 1.82 ± 0.01, 1.87 ± 0.01, 1.90 ± 0.01, 2.89 ± 0.02, 2.92 ± 0.02